Loss of formaldehyde: 10 computed examples (gas phase, no zero-point energy; products apart; closed-shell steps only; from a machine-learned potential)

(reaction energy, barrier; eV)
C/N=C(/C)C(S)C=O → C/N=C(/C)C=S.C=O: 1.20 ± 0.02, 4.86 ± 0.03
C/C(O)=C/P(F)CO → C=O.CC(O)/C=P\F: 1.18 ± 0.02, 2.16 ± 0.02
C=N[C@@H]1C[C@@](F)(OC)C1=C → C=NC1CC(F)=C1C.C=O: 0.72 ± 0.03, 2.43 ± 0.03
COC(C)(C)/N=C(/N)Cl → C=O.CC(C)=NC(N)Cl: 0.80 ± 0.03, 2.29 ± 0.03
C=C(C)[Si](C)(O)OC → C=O.CC(C)=[Si](C)O: 3.35 ± 0.02, 3.37 ± 0.02
CC=C=COC=O → C=O.CC#CC=O: 1.23 ± 0.01, 3.30 ± 0.01
COCC1=C(C(C)C)C1 → C=C1CC1C(C)C.C=O: -0.10 ± 0.02, 1.95 ± 0.02
C=C(C)[C@@H](C)[C@@H](C)C=O → C=CC(C)C(=C)C.C=O: 1.39 ± 0.02, 3.58 ± 0.02
C=N/N=C1/CCON1 → C=C1N=NCN1.C=O: -0.42 ± 0.02, 2.24 ± 0.02
CC(C)=C(CF)C(O)CO → C=O.CC(C)/C(=C\O)CF: 0.90 ± 0.03, 2.34 ± 0.03